Calculated barriers (electronic energies, gas phase; closed-shell steps only; machine-learned potential, ±0.7 kcal/mol)

Reactant: C=C1CP2C[C@]12[C@H](C)CC
Product: C=C(C)[C@@]1([C@H](C)CC)C=P1
Barrier: 65.2 kcal/mol

Reactant: C=C1CP2C[C@]12[C@H](C)CC
Product: C=C1C=P[C@@]1(C)[C@H](C)CC
Barrier: 76.4 kcal/mol